Computed activation energies (electronic energies, gas phase; relative to separate molecules; closed-shell steps only; from a machine-learned potential)

CC(C)C(Cl)(C#N)CP

| product | barrier (eV) | kind |
|---|---|---|
| CC(C)/C(C#N)=C\P.Cl | 2.40 ± 0.03 | loss of hydrogen chloride |
| CC(C)=C(C#N)CP.Cl | 2.46 ± 0.03 | loss of hydrogen chloride |
| CC(C)C1(Cl)C=NPC1 | 2.57 ± 0.09 |  |
| C=P.CC(C)C(Cl)=C=N | 2.61 ± 0.03 |  |
| CC(C)C1(Cl)[C]NPC1 | 2.76 ± 0.03 |  |
| C=CC.N=C=C(Cl)CP | 3.14 ± 0.03 | loss of propene |
| C[C@@H]1CN[C][C@]1(Cl)CP | 4.00 ± 0.03 |  |

---

O=C(Br)/C=C\S.O=c1ccn(O)o1

| product | barrier (eV) | kind |
|---|---|---|
| O=C(Br)[C@@H](C=S)[C@@]1(O)C=CN(O)O1 | 1.27 ± 0.04 | addition |